Isomers by computed energy, eV (gas phase, no zero-point energy; best shapes found; from a machine-learned potential, ±0.03 eV)

C/C=C1/CC(COC)=N1 < C=C(COC)N=C=CC < C=C[C]/N=C(\C)COC
0.00, 0.20, 1.10

---

CCC(C)(C(C)=O)C(N)=O < CCOC(=N)/C(C)=C(/C)O < CCO/C(N)=C(\C)C(C)=O < CC[OH+]C(=N)/C(C)=C(/C)[O-]
0.00, 0.96, 0.98, 3.31

---

C=NC(C)C(N)=O < CC1=C(N)OCN1 < C=[NH+]/C(C)=C(/N)[O-]
0.00, 0.84, 1.02

---

C#CC(O)CCOC#CCC < CCC#COCCC1C=C1O < C#C[C@@H]1CCO[C][C@@H](CC)O1
0.00, 0.70, 0.73